Loss of hydrogen cyanide, calculated reaction energy and barrier (gas phase, electronic energies; products apart; closed-shell steps only; ±0.7 kcal/mol)

(reaction energy, barrier; kcal/mol)
N=COc1cc(N)oc1C=O → C#N.NC1=CC(=O)C(C=O)O1: +1.6, 34.4
N=C/C=C(\OC=N)SCO → C#N.N=CCC(=O)SCO: -6.7, 34.2
C=NC(CO)/C(=C\C)NC → C#N.CC/C(=C\CO)NC: +4.0, 54.8
C[C@]1(Br)C(C=N)=CC[C@H]1S → C#N.C[C@]1(Br)C=CC[C@H]1S: +11.5, 105.8
N=COc1cc(N)oc1C=O → C#N.Nc1cc(O)c(C=O)o1: -0.1, 61.3
CSC(C)(C=N)ON → C#N.C[SH+][C-](C)ON: +73.6, 74.5